Isomers, calculated energies in kJ/mol (gas phase, electronic energies; best shapes found)

| isomer | energy |
|---|---|
| CCCC/N=C(/C)SN | 0 |
| C=C(NCCCC)SN | 27 ± 3 |
| CCCC/N=C(/C)[NH2+][S-] | 83 ± 3 |

| isomer | energy |
|---|---|
| C=C([O-])C(=C)CCO | 0 |
| C=C(CC[O-])C(C)=O | 63 ± 1 |
| C=C([CH-]CO)C(C)=O | 85 ± 1 |
| [CH-]=C(CCO)C(C)=O | 124 ± 1 |

| isomer | energy |
|---|---|
| C=C=C(C)CC(=O)F | 0 |
| C=C(C)C1=C(F)OC1 | 102 ± 2 |
| C=C1CC(F)=C1CO | 104 ± 2 |
| C[C@]12C[C@]3(F)O[C@H]1[C@H]23 | 174 ± 2 |
| CC1=C2COC2(F)C1 | 231 ± 2 |
| CC1=C(CO)C(F)=C1 | 244 ± 2 |

| isomer | energy |
|---|---|
| C=C(CF)C(C)(O)Cl | 0 |
| C/C(Cl)=C(/CO)CF | 21 ± 2 |
| C[C@H](Cl)[C@@]1(CF)CO1 | 58 ± 2 |